Lowest calculated barriers found (electronic energies, gas phase; relative to separate molecules; products apart, ions in contact; closed-shell steps only; machine-learned potential)

Reactions of CN[C@@H]1C[C@@]1(C)N

| product | barrier (kcal/mol) | reaction energy (kcal/mol) | kind |
|---|---|---|---|
| C=C(N)CCNC | 62.1 ± 2.1 | -8.7 ± 0.5 |  |

Reactions of CC1(C)PC1(C)O

| product | barrier (kcal/mol) | reaction energy (kcal/mol) | kind |
|---|---|---|---|
| CC(=O)C(C)(C)P | 35.4 ± 0.5 | -12.2 ± 0.5 |  |
| C=C(O)C(C)(C)P | 54.9 ± 0.5 | 0.1 ± 0.5 |  |
| CC1=PC1(C)C.O | 56.9 ± 0.5 | 18.4 ± 0.5 | loss of water |
| C=C(C)C(C)(O)P | 59.1 ± 0.5 | 4.6 ± 0.5 |  |
| C=C1PC1(C)C.O | 74.7 ± 0.5 | 21.0 ± 0.5 | loss of water |
| CC(=O)PC(C)C | 75.7 ± 0.5 | -12.0 ± 0.5 |  |
| C.CC1=PC1(C)O | 88.4 ± 0.5 | 23.7 ± 0.5 | loss of methane |

Reactions of CNN1C(=S)C1N

| product | barrier (kcal/mol) | reaction energy (kcal/mol) | kind |
|---|---|---|---|
| CN/N=C(\[S-])C=[NH2+] | 2.3 ± 0.5 | -33.5 ± 0.5 | ring opening |
| C=N.NC1N=C1S | 44.8 ± 0.5 | 0.8 ± 0.5 |  |

Reactions of C=C(S)C(O)Br.CN1C=C1OP

| product | barrier (kcal/mol) | reaction energy (kcal/mol) | kind |
|---|---|---|---|
| C=C(S)C=O.CN1CC1(Br)OP | 6.0 ± 0.8 | -51.0 ± 0.8 |  |
| C=C(S)C(O)(Br)C/C(=N/C)OP | 14.0 ± 0.8 | -92.8 ± 0.8 |  |
| C/N=C(/C/C=C(/S)C(O)Br)OP | 17.3 ± 0.8 | -89.1 ± 0.8 |  |

Reactions of CC(N)(N)N([SiH3])C(Br)=C=N

| product | barrier (kcal/mol) | reaction energy (kcal/mol) | kind |
|---|---|---|---|
| CC(=N)N([SiH3])C(Br)=C=N.N | 49.4 ± 0.7 | 7.1 ± 0.7 | loss of ammonia |
| CC(N)(N)N([SiH3])C1(Br)C=N1 | 68.9 ± 0.7 | 11.7 ± 0.7 |  |

Reactions of CC1=NC=C(ON)NCC1

| product | barrier (kcal/mol) | reaction energy (kcal/mol) | kind |
|---|---|---|---|
| CC1CCN=C(ON)C=N1 | 41.2 ± 0.7 | -4.3 ± 0.7 | [1,5] hydrogen shift |
| CC1=CCNC(ON)C=N1 | 44.9 ± 0.8 | 7.0 ± 0.7 | [1,5] hydrogen shift |
| CC1=NC=C=NCC1.NO | 57.7 ± 0.7 | 44.0 ± 0.7 |  |
| C=C1CCNC(ON)C=N1 | 72.3 ± 0.7 | 7.5 ± 0.7 | [1,5] hydrogen shift |
| CC1=NC=C=[NH+]CC1.N[O-] | 72.6 ± 2.1 | 63.4 ± 2.1 | dissociation |
| C[C@@]12C[C@@H]1N[C@H](ON)C=N2 | 83.4 ± 0.7 | 14.9 ± 0.7 |  |
| C[C@@H]1CCN[C@]2(C=N1)NO2 | 84.2 ± 0.7 | 6.5 ± 0.7 |  |